Easiest reactions found, calculated (electronic energies, gas phase; reactants and products apart; closed-shell steps only)

Reactant: C[C@@H](CO)C[C@@](C)(N)ON
Product: C[C@@H](CO)C[C@@](C)(N)[NH2+][O-]
Barrier: 265 ± 9 kJ/mol
Reaction energy: 71 ± 3 kJ/mol

Reactant: C[C@@H](CO)C[C@@](C)(N)ON
Product: C=C(C)CC(C)(N)ON.O
Barrier: 304 ± 3 kJ/mol
Reaction energy: 49 ± 3 kJ/mol

Reactant: C[C@@H](CO)C[C@@](C)(N)ON
Product: C=C(CC(C)CO)ON.N
Barrier: 340 ± 3 kJ/mol
Reaction energy: 93 ± 3 kJ/mol

Reactant: C[C@@H](CO)C[C@@](C)(N)ON
Product: C=C(N)CC(C)CO.NO
Barrier: 377 ± 3 kJ/mol
Reaction energy: 97 ± 3 kJ/mol

Reactant: C[C@@H](CO)C[C@@](C)(N)ON
Product: C=O.CCCC(C)(N)ON
Barrier: 400 ± 3 kJ/mol
Reaction energy: 92 ± 3 kJ/mol

Reactant: CC1=C2[CH-][N+]12C
Product: CC1=C=CN1C
Barrier: 9 ± 9 kJ/mol
Reaction energy: -50 ± 9 kJ/mol

Reactant: CC1=C2[CH-][N+]12C
Product: C#C/C(C)=N/C
Barrier: 56 ± 2 kJ/mol
Reaction energy: -366 ± 2 kJ/mol

Reactant: CC1=C2[CH-][N+]12C
Product: CC#C/C=N/C
Barrier: 58 ± 2 kJ/mol
Reaction energy: -381 ± 2 kJ/mol

Reactant: CC1(CO)OP1
Product: C/C(CO)=[O+]/[PH-]
Barrier: 164 ± 9 kJ/mol
Reaction energy: 126 ± 2 kJ/mol

Reactant: CC1(CO)OP1
Product: C/C(CO)=[PH+]/[O-]
Barrier: 167 ± 2 kJ/mol
Reaction energy: -19 ± 2 kJ/mol

Reactant: CC1(CO)OP1
Product: C/C=C\O.O=P
Barrier: 225 ± 2 kJ/mol
Reaction energy: 57 ± 2 kJ/mol

Reactant: CC1(CO)OP1
Product: C=C(CO)PO
Barrier: 226 ± 2 kJ/mol
Reaction energy: -32 ± 2 kJ/mol

Reactant: CC1(CO)OP1
Product: CC1(O)COP1
Barrier: 249 ± 2 kJ/mol
Reaction energy: -13 ± 2 kJ/mol

Reactant: CC1(CO)OP1
Product: C=O.CC1OP1
Barrier: 392 ± 2 kJ/mol
Reaction energy: 97 ± 2 kJ/mol

Reactant: CC1OC12CC2.Cl/N=[B-]1\C=[O+]C1
Product: CC1[O+](C/[B-](C=O)=N/Cl)C12CC2
Barrier: 67 ± 4 kJ/mol
Reaction energy: -73 ± 4 kJ/mol

Reactant: CC1OC12CC2.Cl/N=[B-]1\C=[O+]C1
Product: C[C@@H]1[O+]2C/[B-](=N/Cl)[C@@H]2OC12CC2
Barrier: 70 ± 4 kJ/mol
Reaction energy: -139 ± 4 kJ/mol

Reactant: BrC=C=C1CO1.C=C(F)CCN
Product: NC/C=C(\F)CC1(/C=C\Br)CO1
Barrier: 137 ± 4 kJ/mol
Reaction energy: -199 ± 4 kJ/mol

Reactant: BrC=C=C1CO1.C=C(F)CCN
Product: C[C@@](F)(CCN)[C@@]1(C#CBr)CO1
Barrier: 156 ± 4 kJ/mol
Reaction energy: -127 ± 4 kJ/mol

Reactant: CC#CCC/C(C)=C/CC
Product: CC[C@@H]1C(C)=C=CC[C@H]1C
Barrier: 273 ± 2 kJ/mol
Reaction energy: 34 ± 2 kJ/mol

Reactant: CN[C@@H](N)[C@H](C)CCOC
Product: CN.COCCC(C)C=N
Barrier: 228 ± 3 kJ/mol
Reaction energy: 65 ± 3 kJ/mol

Reactant: C[C@@H]1C[C@H](C)C1(C)C
Product: C=C(C)C(C)CCC
Barrier: 291 ± 8 kJ/mol
Reaction energy: -5 ± 1 kJ/mol

Reactant: C[C@@H]1C[C@H](C)C1(C)C
Product: C=CC.CC=C(C)C
Barrier: 302 ± 8 kJ/mol
Reaction energy: 90 ± 1 kJ/mol

Reactant: C[C@@H]1C[C@H](C)C1(C)C
Product: C=CC(C)(C)C(C)C
Barrier: 302 ± 8 kJ/mol
Reaction energy: 4 ± 1 kJ/mol

Reactant: CC[C@@H]1C[C@@H]1CNC
Product: C=C(CCC)CNC
Barrier: 305 ± 9 kJ/mol
Reaction energy: -28 ± 2 kJ/mol

Reactant: CC[C@@H]1C[C@@H]1CNC
Product: C=C(CC)CCNC
Barrier: 306 ± 9 kJ/mol
Reaction energy: -27 ± 2 kJ/mol

Reactant: CC[C@@H]1C[C@@H]1CNC
Product: C/C=C/C(C)CNC
Barrier: 325 ± 2 kJ/mol
Reaction energy: -30 ± 2 kJ/mol

Reactant: CC[C@@H]1C[C@@H]1CNC
Product: C.CC[C@@H]1C[C@@H]1C=N
Barrier: 374 ± 9 kJ/mol
Reaction energy: 21 ± 2 kJ/mol

Reactant: CCC1=C(C)SCN1F
Product: CCC1=NCSC1(C)F
Barrier: 53 ± 3 kJ/mol
Reaction energy: -202 ± 3 kJ/mol

Reactant: CCOOCCl.O=COC1=CS1
Product: CCO[C@@]1(OC=O)S[C@H]1OCCl
Barrier: 153 ± 9 kJ/mol
Reaction energy: -458 ± 4 kJ/mol

Reactant: CCOOCCl.O=COC1=CS1
Product: CCO[S+]1[CH-]C1(OC=O)OCCl
Barrier: 167 ± 9 kJ/mol
Reaction energy: -245 ± 4 kJ/mol

Reactant: C=C=C1N/C1=C(/S)Cl
Product: C=C=C=C([NH-])C(=[SH+])Cl
Barrier: 81 ± 9 kJ/mol
Reaction energy: 17 ± 9 kJ/mol